[3,3] sigmatropic shift, calculated (electronic energies, gas phase; closed-shell steps only; from a machine-learned potential)

barrier, reaction energy in kcal/mol
- C#CCC(C=C)S/C=C\CC → C#CC/C=C/CC(C=S)CC: 25.3 ± 0.8, -1.3 ± 0.8
- C=CC(OC(C)=O)S/C=C\N → CC(=O)O/C=C\CC(N)C=S: 25.9 ± 0.8, +2.5 ± 0.8
- C=CCS/C=C/[Si](C)(C)C → C=CCC(C=S)[Si](C)(C)C: 31.4 ± 0.7, -2.8 ± 0.7
- C=CCS/C=C/CN → C=CCC(C=S)CN: 24.1 ± 0.6, -1.7 ± 0.6
- C=C=C=NC(Br)C(=C)C → C=C(C#N)C/C(C)=C/Br: 19.0 ± 0.6, -45.3 ± 0.6
- C=C[C@@H](CC(=O)O)S/C=C/[C@@H]1CO1 → C=C(O)OC/C=C\S/C=C/C1CO1: 62.3 ± 0.9, +33.6 ± 0.9
- C=CC(Br)S/C=C/[Si](C)(C)C → C[Si](C)(C)C(C=S)C/C=C/Br: 34.0 ± 0.8, -3.0 ± 0.8
- C=CCS/C=C/S → C=CCC(S)C=S: 24.9 ± 0.5, -1.9 ± 0.5
- C=C[C@@H](S/C=C/[C@@H]1CO1)c1ccncc1 → S=C[C@@H](C/C=C/c1ccncc1)[C@@H]1CO1: 27.9 ± 1.1, -4.1 ± 1.1
- C#CCC(C=C)SC=C → C#CC/C=C/CCC=S: 30.0 ± 0.6, -3.6 ± 0.6
- C=CC(S/C=C\N(C)C)C1CC1 → CN(C)C(C=S)C/C=C/C1CC1: 32.1 ± 0.8, +3.2 ± 0.8
- C=CC(C=C)S/C=C\CN → C=C/C=C/CC(C=S)CN: 26.8 ± 0.7, -6.7 ± 0.7
- C=CSC(C=C)C1CCC1 → S=CCC/C=C\C1CCC1: 30.3 ± 0.7, -1.8 ± 0.7
- C=CSC(C=C)S(C)(=O)=O → C=CC=S(C)(=O)OCC=S: 64.5 ± 0.7, +49.2 ± 0.7
- C=CC(OC(F)(F)F)S/C=C/C(=C)C → C=C(C)C(C=S)C/C=C/OC(F)(F)F: 27.5 ± 1.0, +0.9 ± 1.0